Computed reactant, transition state and product (electronic energies, gas phase; machine-learned potential, ±0.7 kcal/mol)

CCC(=O)SC(C)/C=C\F → C/C=C/C(F)OC(=S)CC ([3,3] sigmatropic shift)

Start (Å)
C 0.10 -2.75 1.80
C 0.73 -1.42 2.22
C 0.82 -0.50 1.02
O 1.63 -0.64 0.14
S -0.42 0.77 1.02
C -0.12 1.51 -0.62
C -0.75 2.90 -0.63
C -0.68 0.63 -1.69
C 0.01 0.11 -2.68
F 1.32 0.33 -2.84
H 0.05 -3.43 2.64
H 0.69 -3.21 1.01
H -0.91 -2.59 1.42
H 0.15 -0.95 3.00
H 1.74 -1.58 2.58
H 0.96 1.57 -0.73
H -0.56 3.37 -1.59
H -1.82 2.84 -0.48
H -0.32 3.52 0.16
H -1.74 0.40 -1.65
H -0.40 -0.53 -3.46

Saddle point (Å), 39.0 kcal/mol above the start
C -0.43 -2.47 1.46
C 0.68 -1.53 1.92
C 0.94 -0.46 0.89
O 1.42 -0.87 -0.21
S 0.55 1.15 1.26
C -0.09 1.85 -0.95
C -1.27 2.70 -0.63
C -0.21 0.64 -1.60
C 0.95 -0.11 -1.81
F 2.09 0.54 -2.03
H -0.59 -3.25 2.20
H -0.16 -2.95 0.52
H -1.36 -1.93 1.32
H 0.42 -1.05 2.86
H 1.61 -2.08 2.06
H 0.86 2.36 -1.04
H -1.49 3.33 -1.49
H -2.14 2.10 -0.40
H -1.06 3.36 0.22
H -1.14 0.10 -1.61
H 0.93 -1.07 -2.30

Product (Å), 11.7 kcal/mol from the start
C -0.44 -2.59 1.82
C 0.87 -1.85 2.06
C 0.94 -0.59 1.24
O 1.13 -0.94 -0.05
S 0.77 0.91 1.84
C -0.23 2.06 -1.54
C -1.50 2.83 -1.70
C -0.17 0.78 -1.20
C 1.11 0.01 -1.10
F 2.19 0.84 -1.00
H -0.48 -3.50 2.42
H -0.54 -2.87 0.77
H -1.29 -1.96 2.10
H 0.98 -1.58 3.11
H 1.71 -2.48 1.78
H 0.70 2.60 -1.69
H -1.56 3.28 -2.68
H -2.37 2.18 -1.55
H -1.55 3.63 -0.96
H -1.06 0.19 -1.04
H 1.27 -0.61 -1.98

Bond lengths, start to saddle to product (Å; atoms in order): S5-C6 1.82, 2.41, 3.71; O4-C9 3.34, 1.84, 1.42